Lowest calculated barriers found (gas phase, no zero-point energy; reactants and products apart; closed-shell steps only; machine-learned potential)

reaction, barrier, reaction energy (kcal/mol)
OC1(O)CNCCN1>>O.O=C1CNCCN1  33.7 ± 0.6  -1.7 ± 0.6
OC1(O)CNCCN1>>NCCNCC(=O)O  35.8 ± 0.6  -4.0 ± 0.6
OC1(O)CNCCN1>>C=NCC[NH2+][C-](O)O  88.6 ± 0.6  73.1 ± 0.6
OC1(O)CNCCN1>>N=C(O)CNCCO  99.0 ± 0.6  11.9 ± 0.6
C/C=C(/NC)N(CC)CO>>C=O.CC/N=C(/CC)NC  25.6 ± 0.7  11.6 ± 0.7
C/C=C(/NC)N(CC)CO>>C=O.CC/N=C(\CC)NC  38.0 ± 0.7  7.2 ± 0.7
C/C=C(/NC)N(CC)CO>>C/C=C(/[N-]C)[NH+](CC)CO  46.2 ± 0.7  31.4 ± 0.7
CCC(C#CN=O)CCN>>C[C@@H]1[C@H](C#[N+][O-])[C@@H]1CCN  41.1 ± 0.7  -25.2 ± 0.7
CCC(C#CN=O)CCN>>C=C.NCCC=C=CN=O  57.5 ± 0.7  15.3 ± 0.7
CCC(C#CN=O)CCN>>C=N.CCC(C)C#CN=O  85.7 ± 2.1  20.9 ± 0.7
CCC(C#CN=O)CCN>>C#CN=O.C/C=C\CCN  97.2 ± 0.7  29.2 ± 0.7
CC1=CCNC1(C)S>>CC1=CC[NH2+]C1(C)[S-]  28.1 ± 0.6  17.7 ± 0.6
CC1=CCNC1(C)S>>C[C@@]12CCN[C@]1(C)S2  57.4 ± 0.6  -2.5 ± 0.6
CC1=CCNC1(C)S>>C=C(S)/C(C)=C\CN  69.3 ± 0.6  18.0 ± 0.6
CC1(O)CP1.N#CCC(=N)Cl>>CC1(O)CP1C(=N)CC(=N)Cl  54.2 ± 0.8  -14.5 ± 0.8
CC1(O)CP1.N#CCC(=N)Cl>>CC1(OC(=N)CC(=N)Cl)CP1  54.4 ± 0.8  -11.8 ± 0.8
C/N=N/CCS.CN(C)[SiH2]F>>CN(C)[SiH](F)C/N=N/CCS.[H][H]  74.5 ± 0.8  4.3 ± 0.8
BCSC(C)F.O=C(Br)NON1OO1>>CC(F)SCBO.O=NONC(=O)Br  -5.0 ± 1.0  -156.3 ± 1.0
CCC(=O)CN(C)C(C)C>>C=C(O)CC.C=NC(C)C  68.0 ± 0.7  21.4 ± 0.7
CCC(=O)CN(C)C(C)C>>C/C=C(\O)CN(C)C(C)C  75.8 ± 0.7  6.8 ± 0.7
CC1=CC=C(C)SC1>>C=C(C)/C=C\C(C)=S  34.0 ± 0.6  24.2 ± 0.6
CC1=CC=C(C)SC1>>CC1=CSC(C)C=C1  50.9 ± 0.6  2.1 ± 0.6
CC1=CC=C(C)SC1>>CC1=CCC(C)=[S+][CH-]1  53.1 ± 0.6  30.1 ± 0.6
CC1=CC=C(C)SC1>>C=C1C=CC(C)CS1  71.5 ± 0.6  4.2 ± 0.6
CC1=CC=C(C)SC1>>C[C-]1C=CC(C)C=[S+]1  72.9 ± 0.6  30.4 ± 0.6
CC1=CC=C(C)SC1>>CC1=C[C@@H]2C[C@@H]2CS1  74.0 ± 2.1  11.8 ± 0.6
CC1=CC=C(C)SC1>>CC1=C[C@@H]2C[C@@H]2SC1  78.4 ± 2.1  15.8 ± 0.6
SC1=C(Br)CNC1>>S=C1CNCC1Br  52.0 ± 0.5  -0.2 ± 0.5
SC1=C(Br)CNC1>>C=[NH+]C/C(Br)=C/[S-]  64.5 ± 2.1  43.9 ± 0.6
SC1=C(Br)CNC1>>SC1=CC(Br)NC1  70.8 ± 0.5  -6.5 ± 0.5
SC1=C(Br)CNC1>>C=NC/C(Br)=C/S  72.9 ± 0.5  14.1 ± 0.5
SC1=C(Br)CNC1>>S=C1CNC=C1Br.[H][H]  76.8 ± 0.5  21.4 ± 0.5
SC1=C(Br)CNC1>>C=NC/C(S)=C/Br  79.1 ± 0.5  14.5 ± 0.5
C1N2OP12>>C=NP=O  11.1 ± 0.3  -63.5 ± 0.3
C1N2OP12>>C=PN=O  44.0 ± 0.3  7.7 ± 2.0
CC1=C(C=C=C=O)ON1S>>C/C(=N\S)C(=O)C=C=C=O  9.2 ± 0.7  -56.3 ± 0.7
CC1=C(C=C=C=O)ON1S>>C/C(N=S)=C(/O)C=C=C=O  37.9 ± 0.7  -43.5 ± 2.1